Calculated reactions and barriers (gas phase, no zero-point energy; relative to the pair in contact; products in contact; from a machine-learned potential, ±1 kcal/mol)

Nc1ccc(-c2ccccc2)[cH:1]c1.[OH-:2]>>Nc1ccc(-c2ccccc2)[c-:1]c1.[OH2:2]
broken C1–H3; formed H3–O2
activation energy 8.1 kcal/mol, ΔE = +6.8 kcal/mol

Nc1ccc(-c2cccc[cH:1]2)cc1.[OH-:2]>>Nc1ccc(-c2cccc[c-:1]2)cc1.[OH2:2]
broken C1–H3; formed H3–O2
activation energy 9.2 kcal/mol, ΔE = +8.2 kcal/mol

Nc1ccc(-c2ccccc2)[cH:1]c1.[OH-:2]>>NC1=C[CH:1]([OH:2])[C-](c2ccccc2)C=C1
formed C1–O2
activation energy 11.7 kcal/mol, ΔE = +3.9 kcal/mol

Nc1ccc(-c2ccc[cH:1]c2)cc1.[OH-:2]>>Nc1ccc(-c2ccc[c-:1]c2)cc1.[OH2:2]
broken C1–H3; formed H3–O2
activation energy 12.0 kcal/mol, ΔE = +10.7 kcal/mol